Calculated reactions and barriers (electronic energies, gas phase; reactants and products apart)

C1NO[CH:2]=[CH:1]1.ClC1=[CH:3]S[CH2:4]1>>ClC1=[CH:4]S[C@H:3]1[C@@H:1]1CNO[CH2:2]1
broken C4–H5; formed C1–C3, C2–H5
reaction energy -1.08 ± 0.03 eV; Ea = 1.40 ± 0.09 eV

C1=[CH:1]ON[CH2:2]1.Cl[C:3]1=[CH:4]SC1>>Cl[C@@H:3]1CS[C@H:4]1[C@H:1]1C=[CH:2]NO1
broken C2–H5; formed C1–C4, H5–C3
reaction energy -1.27 ± 0.03 eV; Ea = 1.58 ± 0.03 eV

C1=[CH:1]ON[CH2:2]1.Cl[C:3]1=[CH:4]SC1>>Cl[C:3]1([CH:1]2C=[CH:2]NO2)CS[CH2:4]1
broken C2–H5; formed C1–C3, H5–C4
reaction energy -1.27 ± 0.03 eV; Ea = 1.58 ± 0.03 eV

C1NO[CH:2]=[CH:1]1.ClC1=[CH:3]S[CH2:4]1>>ClC1=[CH:4]S[C@H:3]1[C@@H:2]1ONC[CH2:1]1
broken C4–H5; formed C1–H5, C2–C3
reaction energy -1.13 ± 0.03 eV; Ea = 1.60 ± 0.03 eV

---

C=C(C)/C(=N/C(C)=[O:2])[CH3:1]>>C=C(C)C(/N=C(/C)[OH:2])=[CH2:1]
broken C1–H3; formed O2–H3
reaction energy 0.34 ± 0.03 eV; Ea = 1.41 ± 0.03 eV

C=C(C)/[C:1](=N/C(C)=[O:3])[CH3:2]>>C=C(C)[CH:1]1N=C(C)[O:3][CH2:2]1
broken C2–H4; formed C1–H4, C2–O3
reaction energy 0.13 ± 0.03 eV; Ea = 3.42 ± 0.03 eV

---

C#CC(=[CH2:1])[N:2](C)[O:3][CH3:4]>>C#C/C([CH3:1])=[N:2]/C.[O:3]=[CH2:4]
broken N2–O3, C4–H5; formed C1–H5
reaction energy -0.97 ± 0.02 eV; Ea = 1.61 ± 0.03 eV

C=C(N(C)O[CH3:3])[C:2]#[CH:1]>>C=C1N(C)O[CH2:3][C:2]1=[CH2:1]
broken C3–H4; formed C1–H4, C2–C3
reaction energy -1.41 ± 0.02 eV; Ea = 2.92 ± 0.09 eV